Calculated reaction path (electronic energies, gas phase; ±0.6 kcal/mol)

CC/C(=C/N)COC → C=C(C=N)CC.CO (loss of methanol)

21
reactant, positions in Å
C -2.418 -0.728 0.166
C -1.175 -1.616 0.150
C 0.064 -0.858 -0.226
C 0.703 -1.063 -1.386
N 1.850 -0.374 -1.781
C 0.584 0.175 0.725
O 0.547 1.467 0.126
C 1.044 2.451 1.004
H -2.618 -0.339 -0.832
H -3.295 -1.276 0.508
H -2.276 0.127 0.827
H -1.045 -2.067 1.138
H -1.319 -2.440 -0.552
H 0.362 -1.834 -2.067
H 1.857 0.584 -1.463
H 2.044 -0.435 -2.765
H 1.624 -0.053 1.001
H -0.009 0.186 1.646
H 2.089 2.259 1.267
H 0.456 2.489 1.926
H 0.972 3.407 0.495

21
transition state, 40 kcal/mol above the reactant
C -2.480 -0.807 0.009
C -1.282 -1.729 0.232
C 0.038 -1.044 0.009
C 0.666 -1.035 -1.241
N 1.467 -0.028 -1.540
C 0.577 -0.117 0.909
O 0.511 1.563 0.075
C 1.425 2.447 0.686
H -2.491 -0.433 -1.014
H -3.422 -1.323 0.200
H -2.425 0.058 0.671
H -1.327 -2.140 1.243
H -1.350 -2.583 -0.446
H 0.449 -1.807 -1.978
H 1.064 0.995 -0.793
H 1.901 -0.073 -2.450
H 1.659 -0.044 0.958
H 0.056 0.093 1.835
H 2.405 1.979 0.827
H 1.041 2.759 1.657
H 1.556 3.331 0.061

21
product, 7 kcal/mol relative to the reactant
C -2.560 -1.574 -0.258
C -1.230 -2.144 0.230
C -0.127 -1.126 0.156
C 0.296 -0.732 -1.202
N 0.846 0.391 -1.458
C 0.459 -0.590 1.230
O 0.732 2.805 0.164
C 2.046 3.074 0.595
H -2.478 -1.208 -1.282
H -3.344 -2.329 -0.235
H -2.866 -0.736 0.366
H -1.326 -2.496 1.256
H -0.960 -3.010 -0.381
H 0.105 -1.468 -1.988
H 0.756 1.988 -0.358
H 1.086 0.461 -2.443
H 1.247 0.142 1.129
H 0.155 -0.877 2.228
H 2.382 2.370 1.365
H 2.056 4.073 1.026
H 2.763 3.049 -0.229

Changing bonds at start, saddle and product (Å; atoms numbered as listed): N5–H15 1.01, 1.33, 1.94; C6–O7 1.42, 1.88, 3.57; O7–H15 2.24, 1.18, 0.97


CSC(C)(N)C(=S)CN → CS[C@](C)(N)[C@@]1(S)CN1

21
reactant, positions in Å
C 2.190 1.428 -0.999
S 0.891 1.658 0.222
C -0.424 0.422 -0.229
C -0.933 0.639 -1.638
N -1.519 0.634 0.703
C 0.226 -0.927 0.004
S 0.988 -1.745 -1.173
C 0.154 -1.481 1.412
N -1.102 -2.214 1.569
H 2.630 0.435 -0.924
H 2.945 2.176 -0.765
H 1.822 1.597 -2.007
H -1.720 -0.086 -1.849
H -0.143 0.503 -2.368
H -1.334 1.648 -1.725
H -2.003 1.489 0.456
H -1.175 0.755 1.649
H 0.976 -2.180 1.539
H 0.297 -0.663 2.130
H -1.882 -1.571 1.527
H -1.120 -2.676 2.468

21
transition state, 40 kcal/mol above the reactant
C 2.057 1.219 -1.234
S 0.907 1.762 0.045
C -0.436 0.510 0.035
C -1.216 0.523 -1.268
N -1.342 0.874 1.122
C 0.127 -0.875 0.319
S 0.846 -1.947 -0.939
C 0.383 -1.325 1.699
N -0.791 -1.872 0.975
H 2.516 0.269 -0.980
H 2.819 1.995 -1.281
H 1.565 1.146 -2.201
H -2.022 -0.210 -1.222
H -0.576 0.258 -2.104
H -1.634 1.515 -1.432
H -1.940 1.631 0.816
H -0.822 1.222 1.920
H 1.183 -2.031 1.860
H 0.126 -0.679 2.528
H -1.682 -1.496 1.295
H -0.305 -2.646 0.052

21
product, 13 kcal/mol relative to the reactant
C 1.582 1.414 -1.793
S 1.105 1.547 -0.058
C -0.316 0.385 0.173
C -1.123 0.217 -1.102
N -1.191 0.944 1.194
C 0.189 -0.973 0.666
S 1.390 -1.788 -0.398
C 0.264 -1.280 2.111
N -0.783 -1.885 1.266
H 1.884 0.403 -2.044
H 2.433 2.084 -1.904
H 0.784 1.752 -2.450
H -1.987 -0.413 -0.890
H -0.533 -0.255 -1.882
H -1.471 1.185 -1.462
H -1.697 1.725 0.797
H -0.647 1.321 1.960
H 1.031 -1.964 2.439
H -0.046 -0.531 2.824
H -1.631 -1.342 1.413
H 0.531 -2.705 -0.857

Changing bonds at start, saddle and product (Å; atoms numbered as listed): N9–H21 1.01, 1.30, 2.63; C6–N9 2.42, 1.51, 1.46; S7–H21 4.31, 1.67, 1.34


C/C=C1\COC1(C)O → C/C=C(\CO)C(C)=O

18
reactant, positions in Å
C 1.693 0.642 -1.942
C 0.569 -0.107 -1.300
C 0.093 0.152 -0.091
C 0.330 1.162 0.995
O -0.868 0.705 1.672
C -1.054 -0.393 0.736
C -0.863 -1.731 1.399
O -2.317 -0.388 0.164
H 2.561 -0.005 -2.084
H 1.403 1.006 -2.927
H 2.000 1.494 -1.337
H 0.114 -0.913 -1.867
H 0.263 2.215 0.716
H 1.220 0.998 1.604
H -1.636 -1.865 2.152
H -0.941 -2.525 0.658
H 0.113 -1.776 1.874
H -2.447 0.472 -0.243

18
transition state, 40 kcal/mol above the reactant
C 1.909 0.484 -1.762
C 0.761 -0.271 -1.171
C 0.032 0.161 -0.150
C 0.093 1.350 0.760
O -0.964 0.887 1.644
C -1.163 -0.482 0.523
C -1.039 -1.832 1.145
O -2.353 -0.048 0.186
H 2.821 -0.113 -1.736
H 1.715 0.730 -2.806
H 2.093 1.412 -1.223
H 0.506 -1.224 -1.621
H -0.156 2.314 0.318
H 1.026 1.432 1.315
H -1.863 -1.992 1.833
H -1.110 -2.567 0.341
H -0.083 -1.955 1.644
H -1.992 0.858 0.943

18
product, -17 kcal/mol relative to the reactant
C 2.323 0.299 -0.649
C 1.006 -0.365 -0.416
C -0.132 0.201 0.015
C -0.310 1.658 0.348
O -0.584 1.860 1.723
C -1.350 -0.623 0.226
C -1.353 -2.091 -0.120
O -2.351 -0.104 0.695
H 3.108 -0.240 -0.120
H 2.578 0.268 -1.709
H 2.339 1.334 -0.323
H 0.990 -1.429 -0.622
H -1.119 2.065 -0.266
H 0.592 2.223 0.127
H -2.351 -2.481 0.054
H -1.073 -2.250 -1.161
H -0.641 -2.630 0.504
H -1.440 1.449 1.877

Changing bonds at start, saddle and product (Å; atoms numbered as listed): O5–C6 1.45, 1.78, 3.00; O8–H18 0.96, 1.23, 2.15; O5–H18 2.49, 1.24, 0.96